Loss of ammonia, calculated (electronic energies, gas phase; products apart; closed-shell steps only; ±2 kJ/mol)

reaction energy, barrier in kJ/mol
C=CCC[C@@]12CC[C@@H]1[C@]2(C)N>>C=CCC[C@@]12CC[C@@H]1C2=C.N  +111  308
CP(C)CC(N)F>>CP(C)/C=C/F.N  +101  302
NC1(CF)CCO1>>FCC1=CCO1.N  +126  328
N[C@@H]1CCN[C@@H]1N>>N.NC1C=NCC1  +45  233
NO/C(N)=C(/N)O>>N.NC(=O)C(N)=O  -318  47
CC(C)C(N)/C=C/N>>CC(C)/C=C/C=N.N  +38  271
N[C@@H]1CCN[C@@H]1N>>N.NC1C=CCN1  +65  289
CC/C(Cl)=C(\C)CC(N)O>>CC/C(Cl)=C(\C)CC=O.N  +47  173
NCC1CCC1(F)F>>C=C1CCC1(F)F.N  +78  277
C/C(Cl)=C(\N)O>>CC(Cl)=C=O.N  +98  181
C/C(F)=C/CN(N)C=O>>C/C(F)=C/C=N/C=O.N  +6  301
NCN[C@@H]1N[C@]1(N)F>>C=N[C@@H]1N[C@]1(N)F.N  +60  217